Computed reactions and their energies (gas phase, no zero-point energy; products apart, ions in contact; closed-shell steps only; ±3 kJ/mol)

CC(N)/[C:2](C/[CH:3]=C/[SH:4])=[N:1]/C>>C[C@@H](N)[C@:2]1([NH:1]C)C[C@@H:3]1C=[S:4]
broken S4–H5; formed N1–H5, C2–C3
reaction energy 42 kJ/mol

C/N=C(\C/[CH:1]=C/[SH:2])C(C)N>>C/N=C(\C[CH2:1]C=[S:2])C(C)N
broken S2–H3; formed C1–H3
reaction energy 1 kJ/mol

C/N=C(\C/[CH:1]=[CH:2]/S)C(C)[NH2:3]>>C/N=C1\C[C@H:1]([CH2:2]S)[NH:3][C@@H]1C
broken N3–H4; formed C1–N3, C2–H4
reaction energy -62 kJ/mol

CC(N)/C(=[N:1]/C)[CH2:2]/C=C/S>>CC(N)/C([NH:1]C)=[CH:2]\C=C\S
broken C2–H3; formed N1–H3
reaction energy 1 kJ/mol

N[C@H]1C[C@@H:2]([O:1]N)[NH:3]C1>>NC1C[CH:2]=[N:3]C1.N[OH:1]
broken O1–C2, N3–H4; formed O1–H4
reaction energy 60 kJ/mol

BO/C=N/C(=C(\C)[CH2:2][O:3]C)[OH:1]>>BO/C=N/C(C(C)=[CH2:2])=[O:1].C[OH:3]
broken O1–H4, C2–O3; formed O3–H4
reaction energy 17 kJ/mol

BO/C=N/[C:1](O)=C(\C)[CH2:2][O:3]C>>BO/C=N/[C:1](O)(C(C)=[CH2:2])[O:3]C
broken C2–O3; formed C1–O3
reaction energy -2 kJ/mol

BO/[CH:1]=N/C(O)=[C:2](/COC)[CH3:3]>>BO[C@H:1]1N=C(O)[C@@H:2](COC)[CH2:3]1
broken C3–H4; formed C1–C3, C2–H4
reaction energy -80 kJ/mol

CC(C)/[N:1]=N/[CH2:2][Br:3]>>CC(C)[N:1](N=[CH2:2])[Br:3]
broken C2–Br3; formed N1–Br3
reaction energy 69 kJ/mol

C[CH:1](C)/[N:2]=N/[CH2:3][Br:4]>>C[C:1](C)=[NH+:2]N=[CH2:3].[Br-:4]
broken C1–H5, C3–Br4; formed N2–H5
reaction energy -15 kJ/mol

CC(C)/[N:1]=N/[CH2:2]Br>>CC(C)[NH:1]/N=[CH:2]/Br
broken C2–H3; formed N1–H3
reaction energy 6 kJ/mol

C[CH:1](C)/N=[N:2]/CBr>>C[C:1](C)=N[NH:2]CBr
broken C1–H3; formed N2–H3
reaction energy -34 kJ/mol

C[CH:1](C)/N=N/[CH2:2]Br>>C[C:1](C)=N/N=[CH:2]/Br.[H:3][H:4]
broken C1–H3, C2–H4; formed H3–H4
reaction energy 102 kJ/mol

C[N:1]1[C][C:4]2=C[C:3]2(O)[CH2:2]1>>C[N:1]=C=[C:4]=C[C:3](O)=[CH2:2]
broken N1–C2, C3–C4
reaction energy -226 kJ/mol

CN1[C]C2=[CH:3][C:1]2([OH:2])C1>>CN1[C]C(=[CH2:3])[C:1](=[O:2])C1
broken C1–C3, O2–H4; formed C3–H4
reaction energy -266 kJ/mol

CN1[C]C2=[CH:2]C2(O)[CH2:1]1>>C[N+]1=[CH:1]C2(O)C(=[C-]1)[CH2:2]2
broken C1–H3; formed C2–H3
reaction energy -5 kJ/mol

C=C/C(=N/C(CC)=[S:2])[SH:1]>>C=CC(/N=C(/CC)[SH:2])=[S:1]
broken S1–H3; formed S2–H3
reaction energy -5 kJ/mol

CCC(=S)/N=C(/[CH:2]=[CH2:1])[SH:3]>>CCC(=S)/N=C1/[CH:2]([CH3:1])[S:3]1
broken S3–H4; formed C1–H4, C2–S3
reaction energy 27 kJ/mol

C=C/[C:1](S)=N/[C:2](=S)[CH2:3][CH3:4]>>C=C[CH:1](S)N=[C:2]=S.[CH2:3]=[CH2:4]
broken C2–C3, C4–H5; formed C1–H5
reaction energy 102 kJ/mol

C=C/C(=N/[C:2](=S)[CH2:3]C)[SH:1]>>C=CC(N=[C:2]=S)=[S:1].C[CH3:3]
broken S1–H4, C2–C3; formed C3–H4
reaction energy 35 kJ/mol

NCS[C:1]1([Br:2])CNC1=[C:3]=O>>NCS[C:1]1=C([C:3](=O)[Br:2])NC1
broken C1–Br2; formed Br2–C3
reaction energy -89 kJ/mol

O=[C:3]=[C:2]1NCC1(Br)SC[NH2:1]>>O=[C:3]1[NH:1]CS[C@@]2(Br)CN[C@H:2]21
broken N1–H4; formed N1–C3, C2–H4
reaction energy -182 kJ/mol

O=[C:3]=[C:2]1NCC1(Br)SC[NH2:1]>>O=[C:3]1[NH:1]CS[C@@]2(Br)CN[C@@H:2]21
broken N1–H4; formed N1–C3, C2–H4
reaction energy -132 kJ/mol

NCS[C:1]1([Br:2])C(=C=O)[NH:4][CH2:3]1>>NCS[C:1](C(C#[O+])=[NH:4])=[CH2:3].[Br-:2]
broken C1–Br2, C3–N4
reaction energy 105 kJ/mol

CC[C:2](O)(C#[CH:1])[N:3]=[CH2:4]>>CC[C:2](O)=C=[CH2:1].[N:3]#[CH:4]
broken C2–N3, C4–H5; formed C1–H5
reaction energy 6 kJ/mol

C#C[C:1](CC)([OH:2])[N:3]=C>>C#C[C:1](CC)=[O:2].C=[NH:3]
broken C1–N3, O2–H4; formed N3–H4
reaction energy 46 kJ/mol

C=N[C:2](O)(C#[CH:1])[CH2:3][CH3:4]>>C=N[C:2](O)=C=[CH2:1].[CH2:3]=[CH2:4]
broken C2–C3, C4–H5; formed C1–H5
reaction energy 107 kJ/mol

C=NC(CC)([C:2]#[CH:1])[OH:3]>>C=NC1(CC)[C:2](=[CH2:1])[O:3]1
broken O3–H4; formed C1–H4, C2–O3
reaction energy -3 kJ/mol

C#[C:1][C:2](CC)(N=C)[OH:3]>>C#[CH:1].C=N[C:2](CC)=[O:3]
broken C1–C2, O3–H4; formed C1–H4
reaction energy 30 kJ/mol